Calculated relative energies of isomers, kcal/mol (gas phase, electronic energies; best shapes found; machine-learned potential, ±0.6 kcal/mol)

CC(F)(C#N)N=C=S < CC1=NC1(F)N=C=S < CC(F)=C=NSC#N
0.0, 26.6, 42.0